Computed barriers and reaction energies (gas phase, no zero-point energy; products apart; from a machine-learned potential, ±0.03 eV)

C=C(C)[C:1](/C=C/C)([CH3:2])[N:3]=O>>C=C(C)[C:1](/C=C/C)=[CH2:2].O=[NH:3]
broken C1–N3, C2–H4; formed N3–H4
barrier 1.89 eV, reaction energy 1.04 eV

C=[C:1]([CH3:2])[C:3](C)(/C=[CH:4]/C)N=O>>C/[C:3](=C/[CH2:4]C)N=O.C=[C:1]=[CH2:2]
broken C1–C3, C2–H5; formed C4–H5
barrier 2.95 eV, reaction energy 1.39 eV